Easiest reactions found, calculated (electronic energies, gas phase; products apart; closed-shell steps only; from a machine-learned potential, ±0.03 eV)

Start: C=N[C@@]1(C)CCN2N[C@@]21N
- C=NC1(C)CCNNC1=N: energy change -0.38 eV   barrier 2.64 eV
- C=NC1(C)CCN2N=C21.N: energy change 1.97 eV   barrier 2.66 eV  (loss of ammonia)
- C/N=C(\C)CCN1NC1=N: energy change 0.89 eV   barrier 2.70 eV
- C=NC(C)(CC=N)C(=N)N: energy change -1.13 eV   barrier 2.88 eV
- C=NC(C)CCN1NC1=N: energy change 1.07 eV   barrier 4.51 eV
Start: C[C@@]12C=NCC[C@]1(O)C2
- CC1=CNCCC(O)=C1: energy change -0.38 eV   barrier 2.52 eV
- CC1(C)C=NCCC1=O: energy change -0.83 eV   barrier 2.98 eV
- CC1C=NCCC(=O)C1: energy change -0.65 eV   barrier 3.03 eV
- CC12C=NCCC1=C2.O: energy change 2.09 eV   barrier 3.60 eV  (loss of water)
- CC/N=C\C1(C)CC1=O: energy change 1.13 eV   barrier 4.21 eV